Lowest calculated barriers found (gas phase, electronic energies; reactants and products apart; closed-shell steps only; ±0.7 kcal/mol)

product, barrier, reaction energy (kcal/mol)

C=C1C=C(C=O)C1=S
C=C=CC(=C=S)C=O	33.5	+5.9
C=C1C=CC1=S.[C-]#[O+]	75.6	+1.1
CC1=CC(=C=O)C1=S	84.4	-0.2

O=C=C=CCCl.OC(S)C#CS
O=C(/C=C/CCl)C(=C=S)C(O)S	4.5	-64.8
O=C=C(CCCl)C(=C=S)C(O)S	13.1	-56.1
O=C(/C=C/CCl)SC(O)C#CS	17.5	-49.8

NB1NNC(F)C(=S)N1S
F.NB1NN=CC(=S)N1S	40.2	-7.1
NB1NNC(F)=C(S)N1S	67.1	+19.7
NB1[NH2+]NC(F)=C([S-])N1S	68.2	+55.9
NB1NN2[C@@H](F)[C@]2(S)N1S	71.7	+32.0
NB1N(S)[C@@]2(S)[C@H](F)NN12	82.2	+49.4
NB(N/N=C\F)N(S)C=S	91.6	+7.8
NB1NNC(F)=C(S)[NH+]1[S-]	92.9	+35.5

BCCCC(C)C
BCC(C)CCC	36.1	0.0
BCC(C)C.C=C	42.0	+25.0
BC(CC)C(C)C	66.8	+1.3